Calculated reactions, lowest barriers found (gas phase, electronic energies; reactants and products apart; machine-learned potential, ±3 kJ/mol)

Reactant: C/C=C(\C)BO.CO/C=N/S
Product: C/C=C\C.CO/C=N/SBO
Reaction energy: -45 kJ/mol
Barrier: 123 kJ/mol

Reactant: C/C=C(\C)BO.CO/C=N/S
Product: CCC(C)(BO)S/N=C/OC
Reaction energy: -103 kJ/mol
Barrier: 148 kJ/mol

Reactant: C/C=C(\C)BO.CO/C=N/S
Product: C=C(BO)[C@@H](C)[C@@H](NS)OC
Reaction energy: -43 kJ/mol
Barrier: 171 kJ/mol

Reactant: C/C=C(\C)BO.CO/C=N/S
Product: C/C=C(\C)BOC(NS)OC
Reaction energy: -33 kJ/mol
Barrier: 172 kJ/mol

Reactant: C/C=C(\C)BO.CO/C=N/S
Product: CO/C=N/S[C@@H](C)[C@H](C)BO
Reaction energy: -93 kJ/mol
Barrier: 183 kJ/mol